Easiest reactions found, calculated (gas phase, no zero-point energy; products apart; closed-shell steps only; machine-learned potential, ±0.6 kcal/mol)

Reactions of C=COC1(NN)CN1

| product | barrier (kcal/mol) | reaction energy (kcal/mol) |
|---|---|---|
| C=CO/C(CN)=N\N | 42.2 | -23.6 |
| CC=O.N/N=C1/CN1 | 42.2 | +8.6 |
| N=C(CCC=O)NN | 51.4 | -44.5 |
| C=CO.N/N=C1/CN1 | 55.6 | +17.9 |
| C=CO/C(=N\C)NN | 68.7 | -22.1 |